Isomers by computed energy, kJ/mol (gas phase, electronic energies; best shapes found)

CCN[SiH](OC)O[SiH2]CC < CCO[SiH](OC)N([SiH3])CC < CCN[Si@H](OC)O[C@H](C)[SiH3] < CCN[Si@H](OC)[OH+][C@H](C)[SiH2-]
0, 137 ± 3, 207 ± 3, 477 ± 3

---

CC(=O)C1C(=O)CCC1=S < CC1(O)CCC(=S)C1=C=O < CCC(=S)C(=C=O)C(C)=O < CC(=O)C1=C(S)C(C)C1=O < C/C=C(\S)C(=C=O)C(C)=O < CC(=O)/C(C=O)=C1\SC1C
0, 36 ± 3, 43 ± 3, 48 ± 3, 73 ± 3, 81 ± 3

---

O=C(O)C1=NCCNC1 < OC(O)=C1CNCC=N1 < C=NCC(N=C)C(=O)O < C=NC/C(=N\C)C(=O)O < [O-]/C(O)=C1\C[NH+]=CCN1 < C=N/C(C[NH+]=C)=C(/[O-])O < OC(O)=C1C=[NH+]CC[N-]1
0, 62 ± 3, 79 ± 3, 82 ± 3, 152 ± 3, 232 ± 3, 232 ± 9

---

CCC(=O)SC(C)OC < CO[C@H](C)[C@H](C)C(O)=S < C/C=C(\O)SC(C)OC
0, 22 ± 3, 77 ± 3

---

O=PO/C=N\NCO < O/C=N/N=C/OPO < [O-]/[P+](O)=C\N=N/CO < OC/N=N\C1OP1O < O=PC(O)/N=N\CO
0, 13 ± 2, 81 ± 2, 142 ± 2, 197 ± 2

---

CCCC(=N)CNC < CC/C(=C\NC)NC < CNCC1(NC)CC1 < CN[CH-]C1([NH2+]C)CC1
0, 44 ± 2, 92 ± 2, 372 ± 2

---

C=NC(C)(Cl)C(C)(C)Br < C=N[C@](C)(Cl)[C@@H](C)CBr < C=NC(C)(C)C(Cl)CBr
0, 1 ± 3, 24 ± 3

---

CC[C@]1(Cl)C[C@H](O)O[C@]1(C)N < CCC(Cl)(CC(O)O)C(C)=N < CC[C@](Cl)(CC=O)[C@@](C)(N)O < C=C(N)C(Cl)(CC)CC(O)O < C=C(N)O[C@@H](O)C[C@@H](Cl)CC
0, 36 ± 3, 42 ± 3, 63 ± 3, 82 ± 3

---

O=C1[SiH2]CC1=S < S=C=C1OC[SiH2]1 < S=CC1=[SiH]CO1
0, 100 ± 2, 145 ± 2

---

CC1CCC(F)(F)CC1 < C[C@H]1CCC(F)(F)[C@H]1C < C[C@H]1CC[C@@H](F)[C@H]1CF < C=CC(C)CCC(F)F < C[C@H]1[C@@H](C)[C@@H]1CC(F)F
0, 33 ± 3, 80 ± 3, 116 ± 3, 136 ± 3